Calculated reactions, lowest barriers found (gas phase, electronic energies; reactants and products apart; closed-shell steps only; machine-learned potential)

{"reactant": "CON1CC2OC2=C=C1C", "reactions_kcal_mol": [{"product": "CON1CC2C(=O)C2=C1C", "barrier": 11.4, "reaction_energy": -38.4, "error": 0.7, "type": "[1,3] shift of a group"}, {"product": "C=COC#C/C(C)=N/OC", "barrier": 21.8, "reaction_energy": -38.9, "error": 0.7}, {"product": "COn1ccc(=O)cc1C", "barrier": 52.1, "reaction_energy": -106.3, "error": 0.7}]}
{"reactant": "CC1COCNC1=N", "reactions_kcal_mol": [{"product": "CC1COCN=C1N", "barrier": 43.9, "reaction_energy": -3.8, "error": 0.6, "type": "[1,3] hydrogen shift"}, {"product": "CC1=C(N)NCOC1", "barrier": 68.5, "reaction_energy": 4.2, "error": 0.6, "type": "[1,3] hydrogen shift"}, {"product": "CC(C#N)COCN", "barrier": 68.9, "reaction_energy": 4.5, "error": 0.6}, {"product": "C=NC(=N)C(C)CO", "barrier": 69.3, "reaction_energy": 13.3, "error": 0.6}, {"product": "C=C(C)C(=N)NCO", "barrier": 74.8, "reaction_energy": 2.3, "error": 0.6}, {"product": "CC1=C([NH-])[NH2+]COC1", "barrier": 76.8, "reaction_energy": 47.6, "error": 0.6, "type": "hydrogen shift"}, {"product": "CCCOCNC#N", "barrier": 104.3, "reaction_energy": 13.2, "error": 0.6}]}
{"reactant": "CC#Cc1ccccc1.[CH2-][S+](C)C", "reactions_kcal_mol": [{"product": "C/[C-]=C(/C[S+](C)C)c1ccccc1", "barrier": 33.4, "reaction_energy": 3.6, "error": 0.9, "type": "addition"}]}
{"reactant": "CP1[C@H]2CO[C@]1(Cl)O[C@H]2Cl", "reactions_kcal_mol": [{"product": "CP1(Cl)=C(Cl)OCC1C=O", "barrier": 32.4, "reaction_energy": 13.2, "error": 0.7}, {"product": "C[C@@]1(Cl)O[C@@H](Cl)[C@@H]2COP21", "barrier": 59.9, "reaction_energy": -9.6, "error": 0.7}, {"product": "CP1[C@H](Cl)[C@H]2CO[C@]1(Cl)O2", "barrier": 65.6, "reaction_energy": -3.0, "error": 0.7}, {"product": "CP(Cl)[C@]12OC[C@H]1[C@H](Cl)O2", "barrier": 72.6, "reaction_energy": 8.8, "error": 0.7}]}
{"reactant": "C[C@H](N)C[C@H](F)Cl", "reactions_kcal_mol": [{"product": "CC(N)/C=C/F.Cl", "barrier": 59.0, "reaction_energy": 21.6, "error": 0.5, "type": "loss of hydrogen chloride"}, {"product": "CC(N)/C=C/Cl.F", "barrier": 65.5, "reaction_energy": 16.2, "error": 0.5, "type": "loss of hydrogen fluoride"}, {"product": "C/C=C/C(F)Cl.N", "barrier": 66.2, "reaction_energy": 17.1, "error": 0.5, "type": "loss of ammonia"}, {"product": "C/C=C\\C(F)Cl.N", "barrier": 67.8, "reaction_energy": 18.8, "error": 0.5, "type": "loss of ammonia"}, {"product": "C[C@H](N)[C@H](F)CCl", "barrier": 77.4, "reaction_energy": 1.3, "error": 0.5}, {"product": "C=CCC(F)Cl.N", "barrier": 77.5, "reaction_energy": 18.1, "error": 0.5, "type": "loss of ammonia"}, {"product": "CC(F)Cl.CC=N", "barrier": 86.1, "reaction_energy": 18.4, "error": 2.1}]}
{"reactant": "COC(C)(CON)C(C)(C)C", "reactions_kcal_mol": [{"product": "C/C(=C/ON)C(C)(C)C.CO", "barrier": 67.5, "reaction_energy": 14.4, "error": 0.8, "type": "loss of methanol"}, {"product": "C=O.CC(CON)C(C)(C)C", "barrier": 85.4, "reaction_energy": 9.6, "error": 2.1, "type": "loss of formaldehyde"}]}